Calculated reactions, lowest barriers found (electronic energies, gas phase; products apart; closed-shell steps only; ±0.6 kcal/mol)

{
  "reactant": "CON1CC=C(C)C1",
  "reactions_kcal_mol": [
    {
      "product": "CC1=CCN=C1.CO",
      "barrier": 53.1,
      "reaction_energy": -27.1,
      "type": "loss of methanol"
    },
    {
      "product": "CC1=CC=NC1.CO",
      "barrier": 53.5,
      "reaction_energy": -27.5,
      "type": "loss of methanol"
    }
  ]
}